[4+2] cycloaddition, calculated reaction energy and barrier (gas phase, electronic energies; relative to separate molecules)

reaction energy, barrier in kcal/mol
C=P.NCOc1ccccc1>>NCO[C@]12C=C[C@H](C=C1)CP2  -1.4 ± 0.8  23.7 ± 0.8
C=CC(=C)C.N#C/C=C\C=O>>CC1=CCN=C(/C=C\C=O)C1  -24.1 ± 0.8  29.9 ± 0.8
C=CO.N/C=C\C=O>>N[C@@H]1C=CO[C@@H](O)C1  -18.8 ± 0.6  32.2 ± 0.6
C#N.NCCc1ccccc1>>NCC[C@]12C=C[C@H](C=C1)C=N2  23.6 ± 0.8  44.2 ± 0.8
N#C/C=C\C=O.c1ccncc1>>N#C[C@@H]1C=CO[C@H]2C=CN=C[C@@H]12  5.0 ± 0.9  39.5 ± 0.9
C=P.O=C/C=C/c1ccccc1>>O=C/C=C/[C@]12C=C[C@H](C=C1)PC2  -2.5 ± 0.8  21.9 ± 0.9
C=CC=O.c1ccoc1>>C1=CO[C@@H]2C=CO[C@@H]2C1  -10.0 ± 0.4  26.1 ± 0.4
C=CC=O.C=P>>C1=COCPC1  -29.0 ± 0.4  15.4 ± 0.4
NCC=O.c1c[nH]cn1>>NC[C@@H]1O[C@H]2C=N[C@@H]1N2  12.4 ± 0.6  31.5 ± 0.6
C=C/C=C/OC.O=C/C=C/Cl>>CO[C@@H]1C=CC[C@H](Cl)[C@H]1C=O  -38.9 ± 0.8  17.4 ± 0.8